Calculated start, saddle point and product (gas phase, no zero-point energy; ±0.017 eV)

COCOC(C)(C)CCO → COCOCCC(C)(C)O

26
reactant, positions in Å
C 2.037 -2.446 -0.380
O 0.752 -2.392 0.215
C 0.619 -1.329 1.106
O 0.609 -0.064 0.500
C -0.513 0.292 -0.351
C -0.274 -0.235 -1.760
C -1.829 -0.250 0.191
C -0.512 1.822 -0.381
C -0.540 2.514 0.973
O 0.708 2.461 1.640
H 2.049 -3.316 -1.029
H 2.808 -2.557 0.388
H 2.244 -1.551 -0.965
H 1.468 -1.295 1.794
H -0.301 -1.516 1.656
H 0.698 0.099 -2.122
H -0.308 -1.322 -1.780
H -1.040 0.153 -2.432
H -1.997 0.048 1.224
H -1.864 -1.336 0.126
H -2.644 0.145 -0.415
H 0.379 2.163 -0.915
H -1.380 2.138 -0.966
H -0.767 3.571 0.831
H -1.333 2.097 1.603
H 1.017 1.556 1.533

26
transition state, 3.02 eV above the reactant
C 0.254 -2.207 1.745
O 0.342 -1.007 2.571
C 1.243 -0.176 2.258
O 1.017 -0.059 -0.171
C 0.013 0.180 -1.126
C 0.664 0.383 -2.492
C -0.942 -1.014 -1.208
C -0.802 1.450 -0.763
C -0.922 1.614 0.742
O 0.375 1.869 1.275
H -0.793 -2.482 1.744
H 0.854 -2.970 2.230
H 0.606 -1.931 0.751
H 1.974 -0.410 1.496
H 1.313 0.682 2.907
H 1.383 1.200 -2.432
H 1.198 -0.522 -2.784
H -0.075 0.620 -3.261
H -1.501 -1.132 -0.278
H -0.372 -1.926 -1.391
H -1.663 -0.891 -2.018
H -0.290 2.336 -1.145
H -1.789 1.414 -1.229
H -1.570 2.448 1.013
H -1.344 0.704 1.191
H 0.914 1.277 0.663

26
product, -0.16 eV relative to the reactant
C -0.135 -1.789 2.689
O -0.698 -0.507 2.910
C 0.205 0.521 2.653
O 1.594 -0.330 -1.068
C 0.342 0.082 -1.615
C 0.619 0.396 -3.074
C -0.664 -1.059 -1.506
C -0.155 1.349 -0.908
C -0.595 1.167 0.529
O 0.507 0.673 1.293
H -0.886 -2.517 2.979
H 0.759 -1.926 3.303
H 0.129 -1.936 1.641
H 1.161 0.334 3.145
H -0.261 1.431 3.038
H 1.317 1.228 -3.153
H 1.064 -0.473 -3.555
H -0.303 0.653 -3.596
H -0.797 -1.369 -0.471
H -0.298 -1.916 -2.068
H -1.636 -0.768 -1.906
H 0.644 2.091 -0.951
H -1.007 1.750 -1.462
H -0.914 2.125 0.951
H -1.432 0.472 0.605
H 1.527 -0.230 -0.112

Changing bonds at start, saddle and product (Å; atoms numbered as listed): C3–O4 1.40, 2.44, 4.06; O10–H26 0.96, 1.01, 1.96; C3–O10 3.83, 2.43, 1.40; O4–H26 1.96, 1.58, 0.96